Isomers, calculated energies in kcal/mol (gas phase, electronic energies; best shapes found; ±0.7 kcal/mol)

isomer,energy
S=C1CC(Cl)=C1S,0
C=C(Cl)C(S)=C=S,4
S=CC1(Cl)CC1=S,22
S=C1[C@@H]2[C@@H](Cl)[C@]12S,24
SC1=CC(Cl)=C1S,42

---

isomer,energy
C=CO[SiH](F)C=C,0
C=C[SiH](O)/C=C\F,36
C=C[Si@@H]1O[C@H]1CF,69

---

isomer,energy
C=C(/C=C\CO)NC(C)=O,0
CC(=O)NC1=CC(CO)C1,7
CC(=O)N=C1CC(CO)C1,9
CC(=O)N=C=CC(C)CO,15
C/C(O)=N\C1=CC(CO)C1,19

---

isomer,energy
C=C(Cl)C=C=C1OCC1=C,0
C=C(Cl)C#CC1=C(C)CO1,1
C=C=C=C(Cl)C1=C(C)CO1,9
CC12COC1=C=C=C(Cl)C2,35
CC1=C=C=C=C(Cl)COC1,39

---

isomer,energy
C=C(/C=C/C#N)NC(C)=O,0
CC(=O)NC1=CC(C#N)C1,7
CC(=O)N=C1CC(C#N)C1,11
CC(=O)N=C=CC(C)C#N,18
C/C(O)=N\C1=CC(C#N)C1,19

---

isomer,energy
C[C@@H]1N=C(O)[C@@](C)(CCl)S1,0
CC(=S)/C(O)=N\C(C)CCl,20
C=C/N=C(/O)C(C)SCCl,26
C[C@@H]1N=C(O)[C@@]1(C)SCCl,28
C/C=N\C(O)=C(\C)SCCl,32